Loss of isocyanic acid: 5 computed examples (electronic energies, gas phase; products apart; closed-shell steps only)

(barrier, reaction energy; eV)
N=NN=C=C=NC(N)=O | N#C/C=N\N=N.N=C=O | 1.11 ± 0.03 | -1.15 ± 0.03
CC(C)(OC#N)C1=CC1 | C=C(C)C1=CC1.N=C=O | 1.24 ± 0.03 | -0.36 ± 0.03
N=NN=C=C=NC(N)=O | N=C=C=NN=N.N=C=O | 2.23 ± 0.03 | 0.66 ± 0.03
O=C(Cl)NO | N=C=O.OCl | 3.56 ± 0.09 | 0.56 ± 0.02
CC(C)C(O)C(N)=O | CC(C)CO.N=C=O | 4.50 ± 0.02 | 0.89 ± 0.02